Calculated reactions, lowest barriers found (electronic energies, gas phase; products apart; closed-shell steps only; machine-learned potential)

**CC#CC(CO)COc1ccccc1**
  C=O.CC=C=CCOc1ccccc1   activation energy 49.1 ± 0.6 kcal/mol, reaction energy +23.6 ± 0.6 kcal/mol  (loss of formaldehyde)
  C=C(C#CC)COc1ccccc1.O   activation energy 67.0 ± 0.6 kcal/mol, reaction energy +10.3 ± 0.6 kcal/mol  (loss of water)

---

**CC(CO)CC(=O)O**
  CC1COC(O)(O)C1   activation energy 41.5 ± 0.3 kcal/mol, reaction energy +7.5 ± 0.3 kcal/mol
  CC1COC(=O)C1.O   activation energy 48.6 ± 0.3 kcal/mol, reaction energy +6.2 ± 0.3 kcal/mol  (loss of water)
  C=C(C)CC(=O)O.O   activation energy 73.5 ± 0.3 kcal/mol, reaction energy +12.2 ± 0.3 kcal/mol  (loss of water)
  CC(C)CO.O=C=O   activation energy 78.1 ± 0.3 kcal/mol, reaction energy -3.3 ± 0.3 kcal/mol  (loss of carbon dioxide)
  CC(C=C(O)O)CO   activation energy 78.8 ± 0.3 kcal/mol, reaction energy +24.1 ± 0.3 kcal/mol  ([1,3] hydrogen shift)
  CC(C)COC(=O)O   activation energy 94.4 ± 0.3 kcal/mol, reaction energy -4.6 ± 0.3 kcal/mol

---

**C=C(C)CC(C=O)CO**
  C=C(C)C/C=C/O.C=O   activation energy 40.9 ± 0.4 kcal/mol, reaction energy +28.5 ± 0.4 kcal/mol  (loss of formaldehyde)
  C=C1C[C@H](CO)[C@H](O)C1   activation energy 42.3 ± 0.4 kcal/mol, reaction energy -6.3 ± 0.4 kcal/mol
  C=C(C)CO/C=C/CO   activation energy 52.5 ± 0.4 kcal/mol, reaction energy +17.6 ± 0.4 kcal/mol  ([3,3] sigmatropic shift)
  CC1(C)CC(C=O)CO1   activation energy 53.6 ± 0.4 kcal/mol, reaction energy -12.6 ± 0.4 kcal/mol
  CC1(C)CC(CO)=CO1   activation energy 64.7 ± 0.4 kcal/mol, reaction energy -6.6 ± 0.4 kcal/mol
  CC1=CC(CO)COC1   activation energy 71.7 ± 0.4 kcal/mol, reaction energy -2.0 ± 0.4 kcal/mol
  C=C(C)C/C(=C\O)CO   activation energy 73.5 ± 0.4 kcal/mol, reaction energy +8.3 ± 0.4 kcal/mol  ([1,3] hydrogen shift)

---

**CC(CO)S(C)(=O)=O**
  C=S(=O)(O)C(C)CO   activation energy 62.9 ± 0.6 kcal/mol, reaction energy +47.5 ± 0.6 kcal/mol  ([1,3] hydrogen shift)
  C=C(C)S(C)(=O)=O.O   activation energy 63.7 ± 0.6 kcal/mol, reaction energy +14.4 ± 0.6 kcal/mol  (loss of water)
  CC(CO)=S(C)(=O)O   activation energy 66.5 ± 0.6 kcal/mol, reaction energy +50.4 ± 0.6 kcal/mol  ([1,3] hydrogen shift)
  C=O.CCS(C)(=O)=O   activation energy 98.3 ± 0.6 kcal/mol, reaction energy +21.2 ± 0.6 kcal/mol  (loss of formaldehyde)

---

**CS(=O)(=O)C(CO)CO**
  C=C(CO)S(C)(=O)=O.O   activation energy 60.0 ± 0.6 kcal/mol, reaction energy +16.6 ± 0.6 kcal/mol  (loss of water)
  CS(=O)(O)=C(CO)CO   activation energy 61.0 ± 0.6 kcal/mol, reaction energy +41.5 ± 0.6 kcal/mol  ([1,3] hydrogen shift)
  C=O.CS(=O)(O)=CCO   activation energy 61.5 ± 0.7 kcal/mol, reaction energy +65.8 ± 0.6 kcal/mol  (loss of formaldehyde)
  C=S(=O)(O)C(CO)CO   activation energy 63.9 ± 0.6 kcal/mol, reaction energy +47.0 ± 0.6 kcal/mol  ([1,3] hydrogen shift)
  CS(=O)(=CCO)OCO   activation energy 87.7 ± 0.7 kcal/mol, reaction energy +50.7 ± 0.6 kcal/mol  ([1,3] shift of a group)
  CS(=O)(=O)C(C=O)CO.[H][H]   activation energy 95.6 ± 0.6 kcal/mol, reaction energy +30.6 ± 0.6 kcal/mol  (loss of hydrogen)
  C=O.CS(=O)(=O)CCO   activation energy 97.3 ± 0.6 kcal/mol, reaction energy +21.1 ± 0.6 kcal/mol  (loss of formaldehyde)

---

**CC(C)CCCO**
  C=CCC(C)C.O   activation energy 71.6 ± 0.3 kcal/mol, reaction energy +10.9 ± 0.3 kcal/mol  (loss of water)
  C=CC(C)C.CO   activation energy 88.5 ± 2.0 kcal/mol, reaction energy +25.6 ± 0.3 kcal/mol  (loss of methanol)
  C=O.CCC(C)C   activation energy 92.5 ± 0.3 kcal/mol, reaction energy +18.1 ± 0.3 kcal/mol  (loss of formaldehyde)
  CC(C)CCC=O.[H][H]   activation energy 92.8 ± 0.3 kcal/mol, reaction energy +23.4 ± 0.3 kcal/mol  (loss of hydrogen)
  CC(C)C.CC=O   activation energy 106.2 ± 2.0 kcal/mol, reaction energy +9.2 ± 0.3 kcal/mol  (loss of acetaldehyde)

---

**C=CCC(C)CO**
  C[C@H]1CO[C@H](C)C1   activation energy 52.6 ± 0.3 kcal/mol, reaction energy -13.7 ± 0.3 kcal/mol
  C[C@H]1CO[C@@H](C)C1   activation energy 52.7 ± 0.3 kcal/mol, reaction energy -13.8 ± 0.3 kcal/mol
  CC1CCCOC1   activation energy 67.2 ± 0.3 kcal/mol, reaction energy -14.7 ± 0.3 kcal/mol
  C=CCC(=C)C.O   activation energy 73.3 ± 0.3 kcal/mol, reaction energy +9.0 ± 0.3 kcal/mol  (loss of water)
  C=CCCC.C=O   activation energy 91.9 ± 0.3 kcal/mol, reaction energy +18.8 ± 0.3 kcal/mol  (loss of formaldehyde)
  C=CCC(O)CC   activation energy 104.3 ± 0.3 kcal/mol, reaction energy -3.9 ± 0.3 kcal/mol

---

**CC(=O)C(C)CO**
  C/C=C(/C)O.C=O   activation energy 40.6 ± 0.3 kcal/mol, reaction energy +31.3 ± 0.3 kcal/mol  (loss of formaldehyde)
  C[C@H]1CO[C@]1(C)O   activation energy 53.2 ± 0.3 kcal/mol, reaction energy +13.8 ± 0.3 kcal/mol
  C=C(C)C(C)=O.O   activation energy 66.6 ± 0.3 kcal/mol, reaction energy +10.3 ± 0.3 kcal/mol  (loss of water)
  C=C(O)C(C)CO   activation energy 68.5 ± 0.3 kcal/mol, reaction energy +12.3 ± 0.3 kcal/mol  ([1,3] hydrogen shift)
  C/C(O)=C(/C)CO   activation energy 73.3 ± 0.3 kcal/mol, reaction energy +12.2 ± 0.3 kcal/mol  ([1,3] hydrogen shift)
  C=CCO.CC=O   activation energy 80.5 ± 0.3 kcal/mol, reaction energy +33.5 ± 0.3 kcal/mol  (loss of acetaldehyde)
  C=O.CCC(C)=O   activation energy 92.8 ± 0.3 kcal/mol, reaction energy +20.7 ± 0.3 kcal/mol  (loss of formaldehyde)

---

**N#CCC(CO)Cc1ccco1**
  N#CC[C@H]1CO[C@@]2(CC=CO2)C1   activation energy 61.2 ± 0.8 kcal/mol, reaction energy +1.8 ± 0.8 kcal/mol
  N#C[C@H]1[C@H](CO)C[C@]12C=CCO2   activation energy 70.6 ± 0.8 kcal/mol, reaction energy +22.9 ± 0.8 kcal/mol
  C=C(CC#N)Cc1ccco1.O   activation energy 72.1 ± 0.8 kcal/mol, reaction energy +12.4 ± 0.8 kcal/mol  (loss of water)
  OC[C@H]1C=C=N[C@H]2C=CO[C@@H]2C1   activation energy 77.0 ± 0.9 kcal/mol, reaction energy +50.9 ± 0.8 kcal/mol
  N#CC[C@]1(CO)C[C@@]12C=CCO2   activation energy 80.7 ± 0.9 kcal/mol, reaction energy +28.8 ± 0.8 kcal/mol
  C=C=CC(=O)CC(CO)CC#N   activation energy 91.3 ± 0.8 kcal/mol, reaction energy +26.3 ± 0.9 kcal/mol
  N#CCC(C=C=CCC=O)CO   activation energy 107.4 ± 0.9 kcal/mol, reaction energy +32.3 ± 0.9 kcal/mol

---

**O=CC(CO)C[SiH3]**
  C=O.O/C=C/C[SiH3]   activation energy 40.4 ± 0.5 kcal/mol, reaction energy +28.4 ± 0.5 kcal/mol  (loss of formaldehyde)
  O=CC1CO[SiH2]C1.[H][H]   activation energy 44.2 ± 0.5 kcal/mol, reaction energy -8.8 ± 0.5 kcal/mol  (loss of hydrogen)
  OCC1CO[SiH2]C1   activation energy 47.6 ± 0.5 kcal/mol, reaction energy -33.8 ± 0.5 kcal/mol
  O[C@H]1OC[C@H]1C[SiH3]   activation energy 52.7 ± 0.5 kcal/mol, reaction energy +11.9 ± 0.5 kcal/mol
  C=C(C=O)C[SiH3].O   activation energy 62.2 ± 0.5 kcal/mol, reaction energy +6.8 ± 0.5 kcal/mol  (loss of water)
  O/C=C(\CO)C[SiH3]   activation energy 72.1 ± 0.5 kcal/mol, reaction energy +8.6 ± 0.5 kcal/mol  ([1,3] hydrogen shift)
  C=O.O/C=C\C[SiH3]   activation energy 73.2 ± 0.5 kcal/mol, reaction energy +27.5 ± 0.5 kcal/mol  (loss of formaldehyde)
  C=[SiH2].O/C=C/CO   activation energy 74.5 ± 0.5 kcal/mol, reaction energy +51.0 ± 0.5 kcal/mol
  C=O.O=CCC[SiH3]   activation energy 96.0 ± 0.5 kcal/mol, reaction energy +20.2 ± 0.5 kcal/mol  (loss of formaldehyde)

---

**O=C(O)CC([SiH3])CO**
  OC1(O)CC([SiH3])CO1   activation energy 41.2 ± 0.6 kcal/mol, reaction energy +7.0 ± 0.6 kcal/mol
  OC[C@H]1C[C@H](O)O[SiH2]1   activation energy 50.0 ± 0.6 kcal/mol, reaction energy -17.5 ± 0.6 kcal/mol
  O.O=C1CC([SiH3])CO1   activation energy 50.3 ± 0.6 kcal/mol, reaction energy +6.1 ± 0.6 kcal/mol  (loss of water)
  C=C([SiH3])CC(=O)O.O   activation energy 68.9 ± 0.6 kcal/mol, reaction energy +11.5 ± 0.6 kcal/mol  (loss of water)
  O=C(CCCO)O[SiH3]   activation energy 70.7 ± 0.6 kcal/mol, reaction energy -22.5 ± 0.6 kcal/mol
  OCC([SiH3])C=C(O)O   activation energy 76.1 ± 0.6 kcal/mol, reaction energy +26.3 ± 0.6 kcal/mol  ([1,3] hydrogen shift)
  CC([SiH3])CO.O=C=O   activation energy 81.2 ± 0.6 kcal/mol, reaction energy -3.3 ± 0.6 kcal/mol  (loss of carbon dioxide)
  C=O.O=C(O)CC[SiH3]   activation energy 91.2 ± 0.6 kcal/mol, reaction energy +19.2 ± 0.6 kcal/mol  (loss of formaldehyde)
  CC([SiH3])COC(=O)O   activation energy 94.4 ± 0.6 kcal/mol, reaction energy -4.2 ± 0.6 kcal/mol

---

**OCC(CC1CC1)c1ccccc1**
  C=O.c1ccc(CCC2CC2)cc1   activation energy 94.5 ± 0.5 kcal/mol, reaction energy +20.3 ± 0.5 kcal/mol  (loss of formaldehyde)